Calculated start, saddle point and product (electronic energies, gas phase; ±0.6 kcal/mol)

CSC(C)=C1CC1 → CC(=S)C1(C)CC1 ([1,3] shift of a group)

Reactant (Å):
C 0.71 -0.22 -2.35
S -0.27 -1.48 -1.52
C -0.47 -0.81 0.09
C -1.37 -1.66 0.95
C 0.09 0.30 0.54
C 0.97 1.46 0.38
C 0.25 1.18 1.70
H 0.86 -0.57 -3.36
H 0.18 0.73 -2.36
H 1.68 -0.09 -1.86
H -1.45 -1.23 1.94
H -2.37 -1.72 0.51
H -0.98 -2.67 1.03
H 0.63 2.30 -0.20
H 2.04 1.30 0.36
H 0.84 0.84 2.54
H -0.57 1.84 1.97

Transition state (Å), 77.3 kcal/mol above it:
C -0.02 1.02 -2.08
S -0.02 -1.54 -1.74
C -0.31 -1.04 -0.16
C -0.88 -2.02 0.83
C -0.07 0.28 0.19
C 1.14 1.08 0.49
C 0.01 0.97 1.49
H -0.71 0.71 -2.85
H -0.33 1.87 -1.50
H 1.02 0.99 -2.35
H -1.97 -1.94 0.83
H -0.63 -3.03 0.54
H -0.53 -1.81 1.84
H 1.28 2.02 -0.01
H 2.06 0.53 0.70
H -0.60 1.85 1.65
H 0.18 0.38 2.39

Product (Å), at -16.3 kcal/mol:
C -0.33 1.23 -1.50
S -0.17 -1.77 -1.99
C -0.06 -1.11 -0.51
C 0.02 -2.00 0.71
C -0.07 0.36 -0.30
C 0.92 0.92 0.71
C -0.54 0.89 1.04
H -1.30 1.00 -1.95
H -0.32 2.28 -1.20
H 0.42 1.08 -2.27
H -0.95 -2.01 1.21
H 0.26 -3.01 0.41
H 0.75 -1.64 1.43
H 1.36 1.87 0.44
H 1.58 0.24 1.23
H -1.09 1.82 1.01
H -0.87 0.19 1.78

Bond lengths, start to saddle to product (Å; atoms in order): C1–S2 1.80, 2.58, 3.04; C1–C5 3.00, 2.39, 1.51


NCCNC1SCNS1 → C=[NH+][S-].NCCNC=S (retro-[3+2] cycloaddition)

Reactant (Å):
N 0.71 3.23 0.72
C 0.98 2.03 1.50
C 0.02 0.87 1.25
N 0.08 0.47 -0.15
C -0.87 -0.54 -0.50
S -0.87 -0.94 -2.26
C -0.04 -2.56 -2.05
N -0.62 -3.23 -0.92
S -0.58 -2.16 0.40
H 0.55 2.96 -0.24
H -0.15 3.66 1.04
H 0.97 2.29 2.55
H 2.00 1.70 1.27
H 0.27 0.04 1.93
H -1.00 1.18 1.46
H 1.02 0.14 -0.38
H -1.87 -0.17 -0.25
H 1.02 -2.42 -1.88
H -0.21 -3.13 -2.97
H -1.58 -3.49 -1.12

Transition state (Å), 23.3 kcal/mol above it:
N 0.91 3.24 0.69
C 1.09 1.95 1.35
C -0.01 0.92 1.12
N -0.08 0.57 -0.28
C -1.10 -0.16 -0.76
S -1.11 -0.82 -2.30
C 0.06 -2.82 -1.72
N -0.68 -3.25 -0.72
S -0.80 -2.41 0.73
H 0.76 3.10 -0.30
H 0.09 3.71 1.04
H 1.18 2.13 2.43
H 2.04 1.53 1.03
H 0.18 0.02 1.72
H -0.97 1.33 1.42
H 0.80 0.44 -0.76
H -2.02 -0.08 -0.20
H 0.95 -2.28 -1.47
H -0.00 -3.34 -2.66
H -1.46 -3.84 -0.96

Product (Å), at +18.7 kcal/mol:
N 0.25 3.13 0.56
C 1.19 2.19 1.16
C 0.82 0.71 1.02
N 0.73 0.31 -0.37
C -0.42 0.16 -1.03
S -0.56 -0.30 -2.61
C -0.65 -3.18 -1.27
N -1.60 -2.95 -0.42
S -1.49 -2.25 1.11
H 0.15 2.95 -0.43
H -0.66 3.04 0.98
H 1.28 2.42 2.23
H 2.17 2.36 0.72
H 1.56 0.09 1.52
H -0.14 0.51 1.48
H 1.57 0.14 -0.90
H -1.29 0.34 -0.41
H 0.36 -2.94 -1.00
H -0.90 -3.61 -2.23
H -2.53 -3.18 -0.73

Bond lengths, start to saddle to product (Å; atoms in order): C5–S9 1.88, 2.71, 3.39; S6–C7 1.84, 2.38, 3.18


CCCSCOCC → CCC=S.CCOC

Reactant (Å):
C 2.69 0.85 -1.17
C 1.20 0.96 -1.44
C 0.43 1.35 -0.18
S -1.35 1.56 -0.43
C -1.91 -0.16 -0.59
O -2.57 -0.68 0.53
C -1.78 -0.81 1.70
C -0.76 -1.93 1.60
H 3.24 0.55 -2.07
H 3.10 1.81 -0.84
H 2.90 0.12 -0.39
H 0.82 0.01 -1.82
H 1.00 1.71 -2.21
H 0.61 0.62 0.61
H 0.78 2.31 0.18
H -1.04 -0.77 -0.87
H -2.63 -0.19 -1.40
H -2.48 -1.02 2.50
H -1.30 0.15 1.92
H -1.24 -2.87 1.35
H -0.24 -2.04 2.55
H 0.00 -1.72 0.84

Transition state (Å), 63.6 kcal/mol above it:
C 1.78 0.94 -2.27
C 0.45 1.67 -2.18
C 0.02 1.93 -0.75
S -1.59 2.53 -0.47
C -1.15 -0.17 0.30
O -1.23 -1.39 0.78
C -1.03 -1.53 2.20
C -0.13 -2.72 2.43
H 2.08 0.79 -3.30
H 2.57 1.50 -1.77
H 1.72 -0.05 -1.80
H -0.33 1.11 -2.69
H 0.52 2.63 -2.70
H 0.05 0.84 -0.23
H 0.78 2.45 -0.16
H -1.26 0.69 0.97
H -1.49 -0.07 -0.73
H -2.01 -1.68 2.65
H -0.59 -0.61 2.58
H -0.56 -3.62 2.01
H 0.00 -2.87 3.50
H 0.85 -2.56 1.98

Product (Å), at +19.3 kcal/mol:
C 1.35 1.43 -2.07
C 0.24 2.46 -2.24
C -0.21 3.01 -0.93
S -1.72 2.97 -0.36
C -1.13 -0.55 0.34
O -0.61 -1.82 0.64
C -0.37 -1.96 2.03
C 0.21 -3.33 2.27
H 1.71 1.09 -3.04
H 2.20 1.84 -1.53
H 0.99 0.56 -1.52
H -0.61 2.03 -2.77
H 0.62 3.30 -2.84
H -0.45 0.25 0.65
H 0.57 3.46 -0.32
H -2.10 -0.39 0.83
H -1.27 -0.50 -0.74
H -1.31 -1.83 2.58
H 0.32 -1.18 2.36
H -0.48 -4.10 1.93
H 0.39 -3.48 3.34
H 1.15 -3.45 1.74

Bond lengths, start to saddle to product (Å; atoms in order): C3–H14 1.09, 1.20, 3.19; S4–C5 1.82, 2.83, 3.64; C5–H14 2.90, 1.65, 1.09